Calculated reactions, lowest barriers found (gas phase, no zero-point energy; reactants and products apart; closed-shell steps only)

From CCC(=O)C(CCl)SC=S
1. CC/C([O-])=C(CCl)\[S+]=C/S; barrier 148 ± 3 kJ/mol, reaction energy 134 ± 3 kJ/mol
2. C/C=C1\O[C@H](S)S[C@H]1CCl; barrier 192 ± 3 kJ/mol, reaction energy 35 ± 3 kJ/mol
3. CCC1=C(CCl)SC(S)O1; barrier 193 ± 3 kJ/mol, reaction energy 25 ± 3 kJ/mol
4. CC/C(=C\CCl)OSC=S; barrier 202 ± 3 kJ/mol, reaction energy 124 ± 3 kJ/mol
5. CCC(=O)/C=C/Cl.S=CS; barrier 208 ± 3 kJ/mol, reaction energy 101 ± 3 kJ/mol
6. CCC(=O)/C=C\Cl.S=CS; barrier 222 ± 3 kJ/mol, reaction energy 110 ± 3 kJ/mol
7. C/C=C1\OSCSC1CCl; barrier 228 ± 3 kJ/mol, reaction energy 86 ± 3 kJ/mol
8. C=C(SC=S)C(=O)CC.Cl; barrier 292 ± 3 kJ/mol, reaction energy 73 ± 3 kJ/mol
9. CC/C(O)=C\CCl.[C]1SS1; barrier 301 ± 3 kJ/mol, reaction energy 302 ± 3 kJ/mol
10. C/C=C(/O)C(CCl)SC=S; barrier 310 ± 3 kJ/mol, reaction energy 60 ± 3 kJ/mol
11. C=S.CCC(=O)C(=S)CCl; barrier 425 ± 3 kJ/mol, reaction energy 142 ± 3 kJ/mol

* * *

From C=C(NF)/C(C)=N\CN
1. CC(/N=C\N)=C(/C)NF; barrier 151 ± 3 kJ/mol, reaction energy -51 ± 3 kJ/mol

* * *

From C=C1O[C@H](C)[C@]1(F)[C@H](Br)OC
1. C=C1O[C@H](C)[C@](F)(Br)[C@@H]1OC; barrier 268 ± 4 kJ/mol, reaction energy -59 ± 3 kJ/mol
2. C=C1OC(C)/C1=C(\Br)OC.F; barrier 283 ± 3 kJ/mol, reaction energy 53 ± 3 kJ/mol
3. C=C=C(F)C(Br)OC.CC=O; barrier 305 ± 3 kJ/mol, reaction energy 133 ± 3 kJ/mol
4. C#C[C@](F)([C@@H](C)O)[C@H](Br)OC; barrier 371 ± 3 kJ/mol, reaction energy 45 ± 3 kJ/mol

* * *

From FC/C=[NH+]\[B-](F)(F)F
1. FCC(F)NB(F)F; barrier 177 ± 2 kJ/mol, reaction energy 48 ± 2 kJ/mol
2. F.FC/C=N\B(F)F; barrier 190 ± 2 kJ/mol, reaction energy 155 ± 2 kJ/mol
3. FB(F)NCC(F)F; barrier 291 ± 3 kJ/mol, reaction energy 33 ± 2 kJ/mol
4. C=C=[NH+][B-](F)(F)F.F; barrier 312 ± 2 kJ/mol, reaction energy 100 ± 2 kJ/mol

* * *

From CC(S)(CC=O)C(N)=O
1. C[C@]1(S)C=CO[C@]1(N)O; barrier 166 ± 3 kJ/mol, reaction energy 76 ± 3 kJ/mol
2. C=CO.CC(=S)C(N)=O; barrier 170 ± 3 kJ/mol, reaction energy 127 ± 3 kJ/mol
3. CC(S)(CC=O)C(=N)O; barrier 207 ± 3 kJ/mol, reaction energy 67 ± 3 kJ/mol
4. C[C@]1(S)C[C@@H](O)NC1=O; barrier 208 ± 3 kJ/mol, reaction energy -37 ± 3 kJ/mol
5. C[C@]1(S)C[C@@H](O)OC1=N; barrier 233 ± 3 kJ/mol, reaction energy 29 ± 3 kJ/mol
6. C/C(=C\C=O)C(N)=O.S; barrier 293 ± 3 kJ/mol, reaction energy 88 ± 3 kJ/mol
7. CC(=S)CC=O.NC=O; barrier 336 ± 3 kJ/mol, reaction energy 114 ± 3 kJ/mol

* * *

From CC([SiH3])(P)S.O=C[C@H]1C[C@H]1P
1. C[C@@]([SiH3])(P)S[C@H](O)[C@H]1C[C@H]1P; barrier 134 ± 3 kJ/mol, reaction energy -43 ± 3 kJ/mol

* * *

From C=C(CO)C/C(C)=C/SCC
1. C=C1C[C@H](C)[C@@H](SCC)[C@@H]1O; barrier 250 ± 9 kJ/mol, reaction energy -67 ± 3 kJ/mol
2. C#CCO.C=C(C)CSCC; barrier 309 ± 3 kJ/mol, reaction energy 169 ± 3 kJ/mol
3. CCS[C@H]1C=C(CO)C[C@@H]1C; barrier 433 ± 9 kJ/mol, reaction energy -64 ± 3 kJ/mol

* * *

From CCC(CC)OC=O
1. C/C=C/CC.O=CO; barrier 220 ± 1 kJ/mol, reaction energy 71 ± 1 kJ/mol
2. C/C=C\CC.O=CO; barrier 229 ± 1 kJ/mol, reaction energy 76 ± 1 kJ/mol
3. CCC(O)CC.[C-]#[O+]; barrier 303 ± 1 kJ/mol, reaction energy 56 ± 1 kJ/mol
4. CCCCC.O=C=O; barrier 322 ± 1 kJ/mol, reaction energy -66 ± 1 kJ/mol
5. CC[C@H]1CC[C@H](O)O1; barrier 363 ± 1 kJ/mol, reaction energy 20 ± 1 kJ/mol
6. CCC=O.CCC=O; barrier 384 ± 1 kJ/mol, reaction energy 108 ± 1 kJ/mol
7. CCC(O)CCC=O; barrier 387 ± 1 kJ/mol, reaction energy 51 ± 1 kJ/mol